Calculated reaction energies (electronic energies, gas phase; products apart; closed-shell steps only; from a machine-learned potential)

product, reaction energy (kJ/mol)

Reactions of CC(C)[C@@](N)(F)[C@H](C)Cl
CC(C)C(=N)C(C)Cl.F	68 ± 3
CC(C)C(=N)F.CCCl	74 ± 3
CC(Cl)C(=N)F.CCC	91 ± 3

---

Reactions of CC/C(C)=C(N)\C=C(/O)F
CCC(C)/C(N)=C\C(=O)F	-95 ± 3
CCC(C)=C=CC(=O)F.N	49 ± 3
CC/C(C)=C(/N)C=C=O.F	59 ± 3

---

Reactions of CC[C@@](C)(OC)[C@H](C)Cl
C=C(CC)C(C)Cl.CO	66 ± 3
C/C=C(/C)C(C)Cl.CO	60 ± 3

---

Reactions of C=C(N)CC(C)(N=O)/N=N/C
CN1CC(N)=CC(C)(N=O)N1	-42 ± 3
C/N=N/C(C)(CC(C)=N)N=O	-13 ± 3

---

Reactions of C[SiH2]C(=S)C#N
C/[SiH]=C(\S)C#N	43 ± 2
C[SiH2]N=C=C=S	90 ± 9
C[SiH]1SC1=C=N	13 ± 2

---

Reactions of C/C=N/[C@@]1(S)OC[C@@H]1C
C/C=N/C(=S)C(C)CO	-59 ± 3
CC/N=C(/S)C(C)C=O	-50 ± 3
C/C=N/C(=S)OCCC	-68 ± 3

---

Reactions of CC(=O)OC1C=C1CCl
CC(=O)OC1(CCl)C=C1	4 ± 3
CC(=O)/C(=C\C=O)CCl	-103 ± 3
C=C1O[C@@H]2C[C@]2(CCl)O1	2 ± 3

---

Reactions of C[C@@H]1O[C@]1(Cl)/N=C(\N)O
CC(O)/C(Cl)=N\C(=N)O	-16 ± 3